Isomers by computed energy, kcal/mol (gas phase, no zero-point energy; best shapes found; machine-learned potential, ±0.7 kcal/mol)

isomer,energy
CN[C@H]1COCCC[C@H]1C,0.0
C=CC[C@@H](C)[C@H](CO)NC,8.8
CCCCCOC/C=N/C,10.1